Computed reactant, transition state and product (gas phase, electronic energies; machine-learned potential, ±0.5 kcal/mol)

CC1(C(=O)Cl)CO1 → CC(=O)CCl.[C-]#[O+] (loss of carbon monoxide)

12
reactant, positions in Å
C -0.232 0.926 0.991
C -0.120 -0.102 -0.094
C 0.102 0.336 -1.519
O -0.218 -0.264 -2.487
Cl 0.995 1.873 -1.652
C 0.357 -1.467 0.186
O -1.024 -1.195 -0.015
H 0.680 1.511 1.074
H -1.060 1.604 0.791
H -0.419 0.415 1.934
H 0.643 -1.703 1.204
H 0.826 -2.037 -0.606

12
transition state, 48.9 kcal/mol above the reactant
C -0.657 0.781 0.925
C -0.316 -0.339 -0.043
C -0.171 0.364 -1.475
O -0.643 0.640 -2.475
Cl 1.983 0.678 -1.108
C 0.969 -1.011 0.072
O -1.006 -1.455 0.034
H 0.012 1.633 0.819
H -1.685 1.094 0.760
H -0.577 0.373 1.930
H 1.416 -1.118 1.052
H 1.204 -1.739 -0.683

12
product, -16.7 kcal/mol relative to the reactant
C -0.503 0.747 1.036
C -0.187 -0.535 0.323
C -1.043 1.032 -2.525
O -1.546 0.550 -3.411
Cl 2.421 0.331 0.082
C 1.258 -1.001 0.265
O -1.035 -1.235 -0.179
H -0.230 1.583 0.394
H -1.566 0.782 1.248
H 0.081 0.839 1.951
H 1.498 -1.514 1.195
H 1.380 -1.681 -0.569

Bond lengths, start to saddle to product (Å; atoms in order): C2-C3 1.51, 1.60, 3.36; C3-Cl5 1.78, 2.21, 4.39; C6-O7 1.42, 2.03, 2.35; Cl5-C6 3.87, 2.30, 1.78


O=C1CCSC1[SiH3] → [SiH3]OC1=CSCC1 ([1,3] shift of a group)

15
reactant, positions in Å
O -1.561 0.333 -1.632
C -0.892 -0.166 -0.760
C -0.057 -1.424 -0.929
C 0.958 -1.464 0.199
S 0.092 -0.811 1.660
C -0.790 0.411 0.640
Si 0.163 2.043 0.652
H 0.385 -1.441 -1.923
H -0.747 -2.266 -0.844
H 1.823 -0.840 -0.021
H 1.298 -2.470 0.434
H -1.795 0.572 1.026
H 0.181 2.555 2.032
H 1.540 1.762 0.201
H -0.469 3.022 -0.251

15
transition state, 33.5 kcal/mol above the reactant
O -0.870 0.876 -1.241
C -0.629 -0.099 -0.443
C -0.036 -1.425 -0.801
C 0.936 -1.705 0.348
S 0.151 -1.066 1.874
C -0.671 0.188 0.923
Si -0.125 2.119 0.047
H 0.449 -1.411 -1.774
H -0.841 -2.163 -0.804
H 1.875 -1.178 0.189
H 1.134 -2.764 0.481
H -1.578 0.620 1.334
H 0.083 2.664 1.423
H 1.221 1.980 -0.527
H -0.970 3.177 -0.547

15
product, -7.8 kcal/mol relative to the reactant
O -0.932 0.961 -0.731
C -0.481 -0.076 0.038
C 0.138 -1.260 -0.647
C 0.870 -2.026 0.450
S -0.042 -1.719 2.004
C -0.648 -0.202 1.358
Si -0.282 2.470 -0.594
H 0.819 -0.955 -1.442
H -0.655 -1.864 -1.099
H 1.881 -1.639 0.578
H 0.914 -3.097 0.273
H -1.152 0.501 2.002
H -0.491 3.017 0.758
H 1.167 2.417 -0.868
H -0.978 3.290 -1.594

Changing bonds at start, saddle and product (Å; atoms numbered as listed): C6-Si7 1.89, 2.19, 3.33; O1-Si7 3.33, 1.94, 1.65